Reactions found by calculation (gas phase, electronic energies; products apart; ±3 kJ/mol)

C[C:3]([SiH3])(/C=[CH:4]/C)[CH2:2]C#[CH:1] → C/[C:3]([SiH3])=C/[CH:4](C)[CH:1]=C=[CH2:2] ([3,3] sigmatropic shift): broken C2–C3; formed C1–C4; barrier 154 kJ/mol   energy change -7 kJ/mol

C/C=C/[C:3]([SiH3])([CH2:2]C#[CH:1])[CH3:4] → C(=[CH2:1])=[CH2:2].C/C=C/[C:3]([SiH3])=[CH2:4] (fragmentation): broken C2–C3, C4–H5; formed C1–H5; barrier 231 kJ/mol   energy change 79 kJ/mol

C/C=[CH:4]/[C:3](C)([SiH3])[CH2:2]C#[CH:1] → C(=[CH2:1])=[CH2:2].CC=[C:4]=[C:3](C)[SiH3] (fragmentation): broken C2–C3, C4–H5; formed C1–H5; barrier 275 kJ/mol   energy change 126 kJ/mol